Calculated start, saddle point and product (gas phase, electronic energies; machine-learned potential, ±0.6 kcal/mol)

C[C@H]1CSC[C@@]1(O)Cl → CC1CSCC1=O.Cl (loss of hydrogen chloride)

Reactant (Å):
C 1.13 0.81 1.22
C 0.58 -0.07 0.12
C 0.22 -1.48 0.57
S -0.79 -2.20 -0.76
C -1.12 -0.61 -1.56
C -0.67 0.47 -0.59
O -0.46 1.65 -1.29
Cl -1.98 0.72 0.65
H 2.05 0.39 1.62
H 1.37 1.81 0.85
H 0.42 0.90 2.04
H 1.32 -0.15 -0.69
H 1.11 -2.09 0.72
H -0.35 -1.45 1.50
H -0.54 -0.50 -2.47
H -2.18 -0.51 -1.79
H -0.22 2.33 -0.66

Transition state (Å), 33 kcal/mol above it:
C 1.26 0.78 1.13
C 0.66 -0.12 0.08
C 0.13 -1.47 0.55
S -0.57 -2.25 -0.94
C -1.09 -0.66 -1.61
C -0.36 0.40 -0.86
O -0.51 1.62 -1.21
Cl -1.85 1.44 1.10
H 2.19 0.34 1.49
H 1.49 1.77 0.71
H 0.57 0.91 1.95
H 1.43 -0.36 -0.69
H 0.93 -2.11 0.93
H -0.63 -1.32 1.31
H -0.88 -0.57 -2.68
H -2.15 -0.46 -1.45
H -0.76 2.07 -0.31

Product (Å), at 2 kcal/mol:
C 0.82 0.57 1.30
C 0.68 -0.24 0.02
C 0.50 -1.74 0.23
S -0.06 -2.39 -1.37
C -1.06 -0.92 -1.69
C -0.49 0.20 -0.84
O -0.96 1.32 -0.85
Cl -0.83 3.97 0.92
H 1.64 0.18 1.90
H 1.01 1.61 1.08
H -0.10 0.52 1.89
H 1.56 -0.10 -0.61
H 1.42 -2.24 0.50
H -0.25 -1.93 1.00
H -1.02 -0.64 -2.74
H -2.10 -1.07 -1.41
H -0.87 2.92 0.17

Changing bonds at start, saddle and product (Å; atoms numbered as listed): C6-Cl8 1.82, 2.67, 4.17; O7-H17 0.96, 1.04, 1.91; Cl8-H17 2.72, 1.89, 1.29